Calculated reactions, lowest barriers found (gas phase, electronic energies; reactants and products apart; closed-shell steps only)

CSNCS

| product | barrier (kcal/mol) | reaction energy (kcal/mol) |
|---|---|---|
| CS[NH2+]C[S-] | 35.1 ± 0.4 | 28.1 ± 0.3 |
| C=NSC.S | 50.8 ± 0.3 | 16.1 ± 0.3 |
| CSCNS | 66.5 ± 0.5 | 1.8 ± 0.3 |
| CSNC=S.[H][H] | 77.7 ± 0.3 | 19.4 ± 0.3 |

C1C2SSSN12.C=C(C)N([O-])N(C)[S+]=O

| product | barrier (kcal/mol) | reaction energy (kcal/mol) |
|---|---|---|
| C=C(C)N(OCN(C=S)S[S-])N(C)[S+]=O | 41.9 ± 2.3 | -16.8 ± 2.3 |

BrCC1CO1.CBC

| product | barrier (kcal/mol) | reaction energy (kcal/mol) |
|---|---|---|
| C.CB[C@H](Br)[C@@H]1CO1 | 38.9 ± 0.6 | -0.8 ± 0.6 |
| CB(C)Br.CC1CO1 | 47.9 ± 0.6 | -36.3 ± 0.6 |

BOCN=O

| product | barrier (kcal/mol) | reaction energy (kcal/mol) |
|---|---|---|
| B1OCNO1 | 38.0 ± 0.3 | -58.4 ± 0.3 |
| BO/C=N/O | 62.5 ± 0.3 | -13.0 ± 0.3 |

CC(CNN)C(N)=O

| product | barrier (kcal/mol) | reaction energy (kcal/mol) |
|---|---|---|
| CC(CNN)C(=N)O | 46.8 ± 0.6 | 12.3 ± 0.6 |
| C[C@H]1CNN[C@]1(N)O | 46.9 ± 0.6 | 7.8 ± 0.6 |
| C/C(CNN)=C(\N)O | 70.8 ± 0.6 | 23.4 ± 0.6 |
| CCCNN.N=C=O | 87.5 ± 0.6 | 18.9 ± 0.6 |

BrCC1CCC1.CBC

| product | barrier (kcal/mol) | reaction energy (kcal/mol) |
|---|---|---|
| CB(C)C1(CBr)CCC1.[H][H] | 29.9 ± 0.6 | 3.0 ± 0.6 |
| C.CB[C@H]1CC[C@@H]1CBr | 35.0 ± 0.6 | -2.1 ± 0.6 |
| C.CB[C@@H]1C[C@@H](CBr)C1 | 37.8 ± 0.6 | -0.3 ± 0.6 |
| CCCC(CBr)B(C)C | 57.4 ± 0.6 | -35.4 ± 0.6 |

B.Clc1ccc(CBr)cc1

| product | barrier (kcal/mol) | reaction energy (kcal/mol) |
|---|---|---|
| B[C@H]1C=C(Cl)C=C[C@@H]1CBr | 12.0 ± 0.8 | -0.9 ± 0.7 |
| B[C@H]1C=C(CBr)C=C[C@@H]1Cl | 14.4 ± 0.7 | -4.3 ± 0.7 |
| BC1(Cl)C=CC(CBr)=CC1 | 15.4 ± 0.7 | 3.3 ± 0.7 |
| BC1C=C(Cl)CC=C1CBr | 38.1 ± 0.8 | -3.0 ± 0.7 |
| B[C@@]1(CBr)C=C[C@H](Cl)C=C1 | 38.3 ± 0.8 | 0.8 ± 0.7 |

N#COC(=O)SCC1CO1

| product | barrier (kcal/mol) | reaction energy (kcal/mol) |
|---|---|---|
| N#COC(=O)S/C=C\CO | 59.9 ± 0.7 | -8.9 ± 0.7 |
| N#COC(=O)SCCC=O | 60.2 ± 2.1 | -23.3 ± 0.7 |
| CC(=O)CSC(=O)OC#N | 63.2 ± 2.1 | -27.5 ± 0.7 |
| C=C1CO1.N#COC(O)=S | 69.4 ± 0.7 | 39.7 ± 0.7 |

CC1C=C2CN(CO2)C1

| product | barrier (kcal/mol) | reaction energy (kcal/mol) |
|---|---|---|
| C=[N+]1CC([O-])=CC(C)C1 | 18.2 ± 0.6 | -5.5 ± 0.6 |
| C=NCOC(=C)/C=C/C | 28.5 ± 0.6 | -20.2 ± 0.7 |
| CC1C#CCN(CO)C1 | 72.8 ± 0.6 | 15.6 ± 0.6 |

COCBr.P

| product | barrier (kcal/mol) | reaction energy (kcal/mol) |
|---|---|---|
| Br.COCP | 40.8 ± 0.5 | 0.2 ± 0.4 |
| COC.PBr | 53.5 ± 0.4 | -10.9 ± 0.4 |
| CP.OCBr | 81.0 ± 2.0 | -11.1 ± 0.3 |
| C.POCBr | 83.0 ± 0.4 | -17.7 ± 0.3 |

CCCC/N=C1/CCCCN1

| product | barrier (kcal/mol) | reaction energy (kcal/mol) |
|---|---|---|
| C=NC1=NCCCC1.CCC | 67.6 ± 0.8 | 24.1 ± 0.8 |
| C=N/C(CCC)=N\CCCC | 111.0 ± 0.8 | 22.5 ± 0.8 |

C=CS/C(=C(/C)F)N(O)OO

| product | barrier (kcal/mol) | reaction energy (kcal/mol) |
|---|---|---|
| C=CS/C(=N\OO)C(=C)F.O | 42.5 ± 0.8 | -21.2 ± 0.8 |